Easiest reactions found, calculated (gas phase, electronic energies; reactants and products apart; closed-shell steps only; from a machine-learned potential)

C=C[C@H]1C[C@@](C)(S)N(CS)N1
- C=CC1CC(C)([S-])[NH+](CS)N1: energy change +68 ± 3 kJ/mol, barrier 115 ± 3 kJ/mol
- C=CC1CC(C)(S)[NH+](C[S-])N1: energy change +67 ± 3 kJ/mol, barrier 137 ± 3 kJ/mol
- C=C[C@H]1C[C@@](C)(S)N([CH-]S)[NH2+]1: energy change +242 ± 3 kJ/mol, barrier 273 ± 3 kJ/mol
- C=C[C-]1CC(C)(S)[NH+](CS)N1: energy change +262 ± 3 kJ/mol, barrier 327 ± 3 kJ/mol

C=CN1CCCC(=O)C1
- C=C1CCC/N=C/CO1: energy change +122 ± 3 kJ/mol, barrier 259 ± 3 kJ/mol
- C=CCC(=O)C/N=C/C: energy change +47 ± 3 kJ/mol, barrier 272 ± 3 kJ/mol
- C=CCC(=O)CNC=C: energy change +59 ± 3 kJ/mol, barrier 329 ± 3 kJ/mol
- C=CCN(C=C)CC=O: energy change +116 ± 3 kJ/mol, barrier 353 ± 3 kJ/mol
- OC12C=CN(CCC1)C2: energy change +30 ± 3 kJ/mol, barrier 356 ± 3 kJ/mol
- C=CN(C)CCC=C=O: energy change +103 ± 3 kJ/mol, barrier 390 ± 3 kJ/mol

C[C@]12SC(Cl)=C1[C@@H]2Cl
- CC1=C(C(=S)Cl)C1Cl: energy change -128 ± 2 kJ/mol, barrier 76 ± 2 kJ/mol

CC[C@H](C)[Si@@](C)(O)SC
- CCCC.CS[Si](C)=O: energy change +189 ± 3 kJ/mol, barrier 276 ± 3 kJ/mol
- C.CCC(C)[Si](=O)SC: energy change +167 ± 3 kJ/mol, barrier 280 ± 3 kJ/mol
- C=S.CC[C@H](C)[Si@@H](C)O: energy change +225 ± 3 kJ/mol, barrier 308 ± 3 kJ/mol
- CC[C@H](C)[Si@@](C)(O)CS: energy change +71 ± 3 kJ/mol, barrier 322 ± 3 kJ/mol
- C.C/C=C/[Si](C)(O)SC: energy change +69 ± 3 kJ/mol, barrier 382 ± 9 kJ/mol
- C=[Si](O)SC.CCCC: energy change +234 ± 3 kJ/mol, barrier 389 ± 3 kJ/mol

NC1=CC(O)C=C=C1
- C#C/C=C(N)\C=C\O: energy change -74 ± 2 kJ/mol, barrier 82 ± 2 kJ/mol
- NC1=CC#CC(O)C1: energy change +39 ± 2 kJ/mol, barrier 186 ± 2 kJ/mol
- NC1=CC2=C[C@H](O)[C@@H]12: energy change +84 ± 2 kJ/mol, barrier 201 ± 2 kJ/mol
- C#C/C=C(/N)CC=O: energy change -96 ± 2 kJ/mol, barrier 220 ± 2 kJ/mol

CPSN(C)NC=N
- CNNC=N.CP=S: energy change +9 ± 2 kJ/mol, barrier 176 ± 2 kJ/mol
- CN1NC(N)P(C)S1: energy change -41 ± 2 kJ/mol, barrier 191 ± 2 kJ/mol
- C=NSPC.N=CN: energy change -32 ± 2 kJ/mol, barrier 207 ± 3 kJ/mol
- CP[SH+]N(C)/N=C\[NH-]: energy change +242 ± 2 kJ/mol, barrier 259 ± 3 kJ/mol

C/C(C=O)=N/C(C)N
- CC1=N[C@H](C)N[C@@H]1O: energy change -67 ± 2 kJ/mol, barrier 97 ± 2 kJ/mol
- CC(=C/O)/N=C(\C)N: energy change -41 ± 2 kJ/mol, barrier 140 ± 2 kJ/mol
- C=C(C=O)NC(C)N: energy change -23 ± 2 kJ/mol, barrier 265 ± 2 kJ/mol
- C=C/N=C(/C)C=O.N: energy change +66 ± 2 kJ/mol, barrier 296 ± 2 kJ/mol

C=CSCC(=C=O)CC
- C=C(CC)C(=O)CC=S: energy change -37 ± 3 kJ/mol, barrier 110 ± 3 kJ/mol
- CC[C@]12CS[C@H](C1)C2=O: energy change -63 ± 3 kJ/mol, barrier 121 ± 3 kJ/mol
- C=C(C=O)CC.C=C=S: energy change +74 ± 3 kJ/mol, barrier 207 ± 3 kJ/mol

N/C=C(\S)C(=C=O)CS
- N/C=C(\S)C1(C=O)CS1: energy change -21 ± 3 kJ/mol, barrier 146 ± 9 kJ/mol
- N=CC(S)C(=C=O)CS: energy change +29 ± 3 kJ/mol, barrier 160 ± 3 kJ/mol
- N[C@H]1C(=O)[C@H](CS)C1=S: energy change +21 ± 3 kJ/mol, barrier 190 ± 3 kJ/mol
- [NH2+]=CC1([S-])C(O)=C1CS: energy change +200 ± 3 kJ/mol, barrier 244 ± 3 kJ/mol
- N=CC1(S)C(O)=C1CS: energy change +160 ± 3 kJ/mol, barrier 288 ± 3 kJ/mol

C=NC1(N)CO1.CCP(C)S
- CCP(C)SCNC1(N)CO1: energy change -82 ± 3 kJ/mol, barrier 136 ± 3 kJ/mol
- CCP(C)(S)=CNC(=N)CO: energy change -66 ± 3 kJ/mol, barrier 229 ± 3 kJ/mol

CCC(C)(CCN)C(C)=O
- CC[C@]1(C)CCN[C@]1(C)O: energy change -16 ± 3 kJ/mol, barrier 134 ± 3 kJ/mol
- C=C(O)C(C)(CC)CCN: energy change +56 ± 3 kJ/mol, barrier 290 ± 3 kJ/mol
- C=CC(C)(CC)C(C)=O.N: energy change +65 ± 3 kJ/mol, barrier 320 ± 3 kJ/mol
- C/C=C(\C)CCN.CC=O: energy change +120 ± 3 kJ/mol, barrier 338 ± 3 kJ/mol
- C=C=O.CCC(C)CCN: energy change +126 ± 3 kJ/mol, barrier 382 ± 3 kJ/mol

CNC1CCN=C1Cl
- C[NH2+]C1CC=N[C-]1Cl: energy change +223 ± 2 kJ/mol, barrier 239 ± 2 kJ/mol
- CN.ClC1=CCC=N1: energy change +80 ± 2 kJ/mol, barrier 245 ± 2 kJ/mol
- CN[C@]12CCN1[C@@H]2Cl: energy change +151 ± 2 kJ/mol, barrier 276 ± 2 kJ/mol
- CNC1CC=[NH+][C-]1Cl: energy change +165 ± 2 kJ/mol, barrier 324 ± 2 kJ/mol
- C/N=C1/C=NCC1.Cl: energy change +41 ± 2 kJ/mol, barrier 403 ± 2 kJ/mol
- CC/N=C(Cl)\C=N\C: energy change +57 ± 2 kJ/mol, barrier 432 ± 2 kJ/mol